Loss of hydrogen cyanide: 9 computed examples (gas phase, electronic energies; products apart; closed-shell steps only; from a machine-learned potential)

(reaction energy; kcal/mol)
N=CC(CF)N=S → C#N.FC/C=N/S: -8.2 ± 2.1
CC(C=N)C=N → C#N.C/C=C/N: +10.5 ± 0.4
C=CC(C)(N=C)C1=NC1 → C#N.C/C=C(/C)C1=NC1: -6.4 ± 0.6
C[C@@H](NN)O[C@@](C)(C=N)C=O → C#N.C/C(=C\O)OC(C)NN: +17.1 ± 0.8
COC(CN)SC=N → C#N.COC(S)CN: +8.4 ± 0.6
C=N/N=C1\CO1 → C#N.N=C1CO1: -14.9 ± 0.4
C=NC[C@@](F)(C#N)[C@@H](C)CC → C#N.C=N/C=C(\F)C(C)CC: +23.9 ± 0.8
N#CC/C=C/CCl → C#N.C=C/C=C/Cl: +26.9 ± 0.5
CC(C=N)C=N → C#N.CCC=N: +8.3 ± 0.4